[1,3] hydrogen shift, calculated reaction energy (gas phase, no zero-point energy; closed-shell steps only; ±2 kJ/mol)

(reaction energy; kJ/mol)
C=NC(C)=C=C(C)N>>C=N/C(C)=C\C(=C)N  -74
C=NC1(O)CN1>>C=[NH+]C1([O-])CN1  128
C/C=C(\N)CCNC>>C/C=C(\[NH3+])[CH-]CNC  249
CC(=O)C(C)CCl>>C/C(O)=C(\C)CCl  42
CC/C=C(\C)C(N)=O>>CC/C=C(\C)C(=N)O  43
CCN(C)N(CF)CCl>>CC[NH+](C)N([CH-]Cl)CF  262
C=C(/N=C/C)C(C)C>>C=CNC(=C)C(C)C  17
CCC(O)=C=C=COC>>CCC(=O)C=C=COC  -72
CCC(N)=C=NS>>CCC(=N)/C=N/S  -81
CCNOC(N)S>>CCNOC([NH3+])[S-]  67